Addition: 25 computed examples (gas phase, electronic energies; relative to separate molecules; closed-shell steps only; from a machine-learned potential)

(barrier; kJ/mol)
- C=C1C(=O)C1C.CC(O)(O)CCl → C=C1[C@H](C)[C@]1(O)O[C@](C)(O)CCl: 154 ± 4
- CON(S)PC.O=CCC1C=C1 → CON(S)P(C)OCCC1C=C1: 187 ± 4
- C[C@H]1C=N[C@@H]1Cl.FC(Cl)=C1CC1 → C[C@@H]1C(Cl)=N[C@@H]1[C@](F)(Cl)C1CC1: 145 ± 4
- C=C(P)/N=N/Cl.COC1CO1 → COC1(N(Cl)/N=C(\C)P)CO1: 197 ± 3
- ClC1C=CC=C1.SNN1[C@H]2C[C@H]21 → SNN1[C@H]2[C@H]([C@H]3C=CC[C@@H]3Cl)[C@H]21: 219 ± 4
- CC(C)(C)C=C=O.[CH2-][S+](C)C → C[S+](C)C/C([O-])=C\C(C)(C)C: 19 ± 3
- C#CC(N)Br.C1=NPCC1 → C=C([C@H]1CCP=N1)[C@H](N)Br: 116 ± 3
- C=C1CC=NC1.C=C1CN1CC → CCN1CC1(C)CC1=CC=NC1: 137 ± 4
- CNC(S)C=O.N=C=C=CO → CN[C@H](S)[C@@H](O)/C(C#N)=C/O: 43 ± 3
- CC=C=S.N=NC1=CC1 → C[C@H](C#[S+])[C@@H]1C/C1=N/[NH-]: 86 ± 3
- C/C=N\C1NO1.FC(Cl)=C1NN1 → C=CN([C@H]1NO1)[C@@](F)(Cl)C1NN1: 183 ± 4
- C=C1CCP1.NOC1C=CC1 → NO[C@H]1CC[C@@H]1CC1=CCP1: 132 ± 4
- C=C(C)C(O)=S.C[C@H]1C=N[C@@H]1Cl → C=C(C[C@@H]1N[C@H](Cl)[C@H]1C)C(O)=S: 116 ± 4
- C=C1CCP1.N#COC1=NC1 → N#COC1CN1CC1=PCC1: 86 ± 3
- C/C(O)=C\CP.C=C1CP1C → CC(=O)[C@H](CP)[C@]1(C)CP1C: 91 ± 3
- C=C(P)/N=N/Cl.COC1CO1 → CO[C@H]1O[C@H]1N(Cl)/N=C(\C)P: 204 ± 4
- Br[SiH]1CC1.CSC=C1CC1 → CS[C@H](C1CC1)[C@@H]1C[Si@H]1Br: 350 ± 9
- CC(C#N)ON.CC/C(N)=N/F → CC/C(=N/F)NC(=N)C(C)ON: 264 ± 4
- C=C(S)C(C)F.NOC(O)S → C[C@H](F)[C@@](C)(S)S[C@H](O)ON: 179 ± 3
- C=C(Cl)C(=O)Cl.CC1=C(C=O)N1 → C[C@@](Cl)(C(=O)Cl)[C@@]1(C)N=C1C=O: 61 ± 4
- ClC#CC12[CH-][S+]1O2.Sc1c[nH]oss1 → SC1(/C(=C/Cl)C23[CH-][S+]2O3)C=NOSS1: 128 ± 4
- C=C1CC(=N)C1.CC1CC(=S)N1 → CC1CC(SC2(C)CC(=N)C2)=N1: 136 ± 4
- CC/C=N/CN.O=C1CC=C1Br → CC[C@H](NCN)[C@]1(Br)C=CC1=O: 144 ± 4
- CC#C[SiH2]C.CP1CC=CC1 → CC#C[SiH2]CC1CCP(C)C1: 373 ± 3
- CCCC=C=O.N=C(Cl)C#CBr → CC/C=C/C(=O)/C(=C/Br)C(=N)Cl: 125 ± 4